Computed reactions and their energies (electronic energies, gas phase; reactants and products apart; closed-shell steps only; ±2 kJ/mol)

Reactant: CCC=C=C=S.C[C@]1(F)O[C@@H]1S
Product: CC[C@@H](C=C=S)S[C@H]1O[C@]1(C)F
Reaction energy: -136 kJ/mol

Reactant: CCC=C=C=S.C[C@]1(F)O[C@@H]1S
Product: CC/C=C/C(=S)S[C@H]1O[C@]1(C)F
Reaction energy: -179 kJ/mol

Reactant: CCC=C=C=S.C[C@]1(F)O[C@@H]1S
Product: CCCC(=C=S)S[C@H]1O[C@]1(C)F
Reaction energy: -141 kJ/mol


Reactant: NC1(CO)CCO1
Product: C=C(N)CO.C=O
Reaction energy: 71 kJ/mol

Reactant: NC1(CO)CCO1
Product: C=C.NC(=O)CO
Reaction energy: -23 kJ/mol

Reactant: NC1(CO)CCO1
Product: N=C(CO)CCO
Reaction energy: -27 kJ/mol

Reactant: NC1(CO)CCO1
Product: NC1(O)CCOC1
Reaction energy: -54 kJ/mol


Reactant: CS/C=C(/Cl)N=O
Product: CSC1ON=C1Cl
Reaction energy: 8 kJ/mol

Reactant: CS/C=C(/Cl)N=O
Product: CSC(Cl)C#[N+][O-]
Reaction energy: 2 kJ/mol

Reactant: CS/C=C(/Cl)N=O
Product: CO/N=C(/Cl)C=S
Reaction energy: -9 kJ/mol

Reactant: CS/C=C(/Cl)N=O
Product: C#CCl.CSN=O
Reaction energy: 179 kJ/mol

Reactant: CS/C=C(/Cl)N=O
Product: O=NCS/C=C/Cl
Reaction energy: 28 kJ/mol

Reactant: CS/C=C(/Cl)N=O
Product: CC(Cl)(C=S)N=O
Reaction energy: 9 kJ/mol


Reactant: C[C@H](F)O[C@@]1(C)OCC[C@H]1F
Product: CC(=O)F.C[C@@H]1OCC[C@H]1F
Reaction energy: 5 kJ/mol

Reactant: C[C@H](F)O[C@@]1(C)OCC[C@H]1F
Product: C=CF.C[C@]1(O)OCC[C@H]1F
Reaction energy: 107 kJ/mol


Reactant: C=C/C=C/[C@H]1C[C@@H]1c1ccncc1
Product: C=C/C=C/C(=C)Cc1ccncc1
Reaction energy: -39 kJ/mol


Reactant: C=CCC=C.CC(F)C1C=C1
Product: C=C/C=C\C[C@H]1C[C@@H]1[C@H](C)F
Reaction energy: -229 kJ/mol